Retro-[2+2] cycloaddition, calculated (electronic energies, gas phase; products apart, ions in contact; closed-shell steps only; from a machine-learned potential)

(reaction energy, barrier; kcal/mol)
CC[N+](C)(C)CC1CCC1 | C=C.C=CC[N+](C)(C)CC | 23 ± 1 | 69 ± 2
CC1CN(Cl)C1 | C=CC.C=NCl | 14 ± 1 | 55 ± 2
BrC1(C2CC2)CN=N1 | C=C(Br)C1CC1.N#N | -57 ± 1 | 33 ± 2
N=C(S)C1(O)CCO1 | C=C.N=C(S)C(=O)O | -2 ± 1 | 55 ± 1
CCN1COC1(C)C | C=NCC.CC(C)=O | -2 ± 1 | 43 ± 1
C=C1CC(=O)C1=C=S | C=C=C.O=C=C=C=S | 26 ± 1 | 67 ± 1
CN[C@@H]1O[C@@H](S)[C@@]1(C)F | C/C(F)=C/S.CNC=O | -7 ± 1 | 51 ± 1
CCC(CC)C1CCO1 | C=CC(CC)CC.C=O | 13 ± 1 | 64 ± 1
O=NOC1(/N=N/Br)COO1 | C=O.O=NOC(=O)/N=N/Br | -59 ± 1 | 28 ± 2
CC1=NCC1N | C=CN.CC#N | -6 ± 1 | 55 ± 2